c1ccc(Cc2ccc[nH]2)cc1 with 7 partners: lowest calculated barriers found (gas phase, electronic energies; relative to separate molecules; closed-shell steps only)

barrier and reaction energy in eV
diazomethane → C1=C[C@@H]2CN=N[C@@H]2C(Cc2ccc[nH]2)=C1   1.13 ± 0.05   -0.28 ± 0.05
hydrogen fluoride → FC1C=C(Cc2ccccc2)NC1   1.93 ± 0.04   0.35 ± 0.04
methyl azide → CN(/N=N\Cc1ccccc1)c1ccc[nH]1   4.83 ± 0.10   0.28 ± 0.05
phosphaethene → PCC1C=CN/C1=C\c1ccccc1   1.12 ± 0.04   -0.33 ± 0.04
ozone → C1=C[C@@H]2OOO[C@]2(Cc2ccccc2)N1   0.06 ± 0.05   -1.78 ± 0.05
hydrogen cyanide → N=CC1C=CN/C1=C/c1ccccc1   1.86 ± 0.04   0.44 ± 0.04
formic acid → O=COC1(Cc2ccccc2)CC=CN1   1.06 ± 0.05   0.20 ± 0.05